Isomers, calculated energies in kcal/mol (gas phase, electronic energies; best shapes found; machine-learned potential, ±0.6 kcal/mol)

isomer,energy
C[SiH2][BH-](C#[O+])C(C)N,0
C[SiH2]B1O[C@@H]1[C@H](C)N,0
C[SiH2]B/C(O)=C(/C)N,12
C[SiH2]BC(=O)C(C)N,19

---

isomer,energy
CCc1sc(O)cc1OC,0
CCC(=S)/C(=C\C=O)OC,17
CCC(=S)C(=C=CO)OC,40